Isomers, calculated energies in eV (electronic energies, gas phase; best shapes found; ±0.03 eV)

| isomer | energy |
|---|---|
| CN=C(C(C)C)C(C)C | 0.00 |
| C/C=C(/C(C)C)N(C)C | 0.55 |
| C/C=C(/[C-](C)C)[NH+](C)C | 3.15 |

| isomer | energy |
|---|---|
| C=C1[C@H](Cl)[C@@H](C)[C@H](C)N1N | 0.00 |
| CC1=C(Cl)[C@H](NN)C[C@@H]1C | 0.10 |
| C=C1[C@H](Cl)[C@H](NN)C[C@H]1C | 0.23 |
| C=C(NN)C(Cl)/C(C)=C/C | 0.74 |